Isomers by computed energy, kcal/mol (gas phase, no zero-point energy; best shapes found; machine-learned potential)

COCC(=O)[O-]  0.0
COC(=O)C[O-]  28.0 ± 0.2
CO/C([O-])=C/O  28.8 ± 0.2
CO/C([O-])=C\O  32.3 ± 0.2

---

COc1ccc(C[O-])cc1  0.0
C=C1C=CC([O-])(OC)C=C1  7.1 ± 0.4
COc1c[c-]c(CO)cc1  13.3 ± 0.4
COc1[c-]cc(CO)cc1  15.4 ± 0.4
COc1ccc([CH-]O)cc1  17.1 ± 0.4
COC1=C/C=[C-]/CO/C=C\1  86.9 ± 0.4

---

C=C1[C@@H]2CS[C@@](C)(C2)[C@@H]1C  0.0
CC1=C[C@H]2CSC[C@@H]2[C@H]1C  3.7 ± 0.7
CC1=CC(CS)=C(C)C1C  7.9 ± 0.7
CSCC1=CC=C(C)C1C  11.7 ± 0.7
C=C1C=C[C@](C)(SC)[C@@H]1C  12.6 ± 0.7
C=C1[C@@H](C)C(C)=C[C@H]1CS  14.3 ± 0.7

---

CC(C[O-])C(N)=O  0.0
COCCC(=N)[O-]  1.0 ± 0.5
COC/C=C(\N)[O-]  10.7 ± 0.5
COC/C=C(\[NH-])O  22.5 ± 0.5
NC1(O)[CH-]COC1  40.9 ± 0.5
COC/[C-]=C(\N)O  58.6 ± 0.5

---

C/C(N)=C/C(S)=C/Cl  0.0
CC(=N)/C=C(/S)CCl  1.6 ± 0.6
C=C(N)/C=C(\S)CCl  3.8 ± 0.6
C[C@@]1(N)C=C(S)[C@@H]1Cl  10.5 ± 0.6

---

CCC1CCC[SiH2]O1  0.0
CCC1(O)CCC[SiH2]1  31.9 ± 0.6
CCCC(=O)C(C)[SiH3]  33.8 ± 0.6
CCC(=O)CCC[SiH3]  34.9 ± 0.6
CC/C(O)=C/CC[SiH3]  46.4 ± 0.6
C/C=C(/O)CCC[SiH3]  46.7 ± 0.6